Calculated reactions, lowest barriers found (gas phase, electronic energies; products apart; closed-shell steps only)

Start: O=C1N[C@@H]2C(=O)[C@H]12

| product | barrier (kcal/mol) | reaction energy (kcal/mol) | kind |
|---|---|---|---|
| O=C1C=C([O-])C=[NH+]1 | 7.0 ± 0.6 | -25.1 ± 0.5 | ring opening |
| N=CC(=O)C=C=O | 19.2 ± 0.5 | -27.6 ± 0.5 |  |
| O=C1C=CN1.[C-]#[O+] | 26.0 ± 0.5 | -9.1 ± 0.5 | retro-[2+1] cycloaddition |
| N=CC=C=O.[C-]#[O+] | 47.4 ± 0.5 | -19.4 ± 0.5 | loss of carbon monoxide |
| N=C=O.O=C1C=C1 | 47.9 ± 0.5 | 7.2 ± 0.5 | retro-[2+2] cycloaddition |

Start: C=C(O)CCC(C)/C=C/CP

| product | barrier (kcal/mol) | reaction energy (kcal/mol) | kind |
|---|---|---|---|
| CC(=O)CCC(C)/C=C/CP | 57.5 ± 0.8 | -12.8 ± 0.8 | [1,3] hydrogen shift |
| C=C1CC[C@@H](C)C[C@@H](CP)O1 | 58.6 ± 0.8 | -8.7 ± 0.8 |  |
| C=C(O)CC[C@@H](C)C[C@@H]1CP1 | 62.6 ± 2.1 | -2.0 ± 0.8 |  |
| C[C@@]1(O)CC[C@H](/C=C/CP)C1 | 95.2 ± 0.8 | -12.7 ± 0.8 |  |

Start: C=C1CS[C@@](C)(CO)[C@H]1C

| product | barrier (kcal/mol) | reaction energy (kcal/mol) | kind |
|---|---|---|---|
| C[C@H]1[C@]2(C)CS[C@@]1(C)CO2 | 59.0 ± 0.7 | -10.2 ± 0.7 |  |
| C/C=C(\C)CS/C(C)=C/O | 60.1 ± 0.7 | 14.9 ± 0.7 |  |
| C=C(CO)SC/C(C)=C\C | 67.6 ± 0.7 | 20.3 ± 0.7 |  |
| C=C(CS)C(C)/C(C)=C/O | 68.9 ± 0.7 | 17.6 ± 0.7 |  |
| C=C(CS)C(C)/C(C)=C\O | 71.2 ± 0.8 | 18.6 ± 0.7 |  |
| C=C1CS[C@H](C)[C@H]1C.C=O | 94.5 ± 0.7 | 21.8 ± 0.7 | loss of formaldehyde |
| C[C@H]1[C@@]2(C)CS[C@]1(CO)C2 | 100.0 ± 0.7 | 7.3 ± 0.7 |  |
| C[C@H]1[C@@H]2COC[C@]1(C)SC2 | 100.7 ± 0.7 | 73.1 ± 0.7 |  |

Start: C=N[C@@]1(O)C=CC[C@@H]1C

| product | barrier (kcal/mol) | reaction energy (kcal/mol) | kind |
|---|---|---|---|
| C#N.CC1CCC=C1O | 45.5 ± 0.7 | 3.1 ± 0.6 | loss of hydrogen cyanide |
| C[C@H]1C=C[C@@H]2N(C)[C@@]21O | 47.7 ± 0.6 | 15.1 ± 0.6 |  |
| C=CC/C=C\C(O)=N\C | 55.7 ± 0.6 | 10.1 ± 0.6 |  |
| C=NC1=CC=CC1C.O | 58.2 ± 0.6 | 11.3 ± 0.6 | loss of water |
| C=N[C@@]12O[C@@H]1CC[C@@H]2C | 69.5 ± 0.6 | 7.1 ± 0.6 |  |
| C=NC(=O)/C=C\CCC | 83.0 ± 0.6 | 1.3 ± 0.6 |  |